Isomers, calculated energies in eV (gas phase, no zero-point energy; best shapes found; ±0.02 eV)

isomer,energy
BNC(=C)OCC,0.00
CCOC1CBN1,0.03
BCC(=N)OCC,0.92

---

isomer,energy
CC(=O)NC(N)CCCl,0.00
C[C@]1(O)N[C@H](N)C[C@@H]1Cl,0.47
C=C(O)NC(N)CCCl,1.10

---

isomer,energy
CC(N)CC(=O)O,0.00
CC(N)C=C(O)O,0.90
CC1CC(O)(O)N1,1.15
C=C(O)OC(C)N,1.24
NC1CC(O)(O)C1,1.32

---

isomer,energy
NCCc1ccco1,0.00
NC/C=C1\C=CCO1,0.70
C1=COC2(C1)CCN2,0.93
NCCC=C=CC=O,1.31
N[C@H]1C[C@]12C=CCO2,1.34
C1=C2CCNC(C1)O2,1.54

---

isomer,energy
C[Si]1(C)C[C@H](N)[C@@H](O)C1,0.00
C[Si](C)(C)CC(N)C=O,0.20
C[Si](C)(CC=O)CCN,0.31
C[Si](C)(C)C/C(N)=C\O,0.48
C[Si](C)(C)C[C@H]1N[C@H]1O,1.01

---

isomer,energy
CC(C)[C@H]1C[C@H]1S(C)(=O)=O,0.00
CC(C)/C=C\C=S(C)(=O)O,1.62
CC(C)=CCC=S(C)(=O)O,1.75